Calculated relative energies of isomers, kJ/mol (electronic energies, gas phase; best shapes found; ±2 kJ/mol)

C=N[SiH2]/P=C(C)\C=C\C  0
C=N[SiH2]PC(C)=C=CC  53
C=N[SiH]=[PH]=C(C)/C=C/C  174

---

C/N=C1\CCC(=N)O1  0
C/C(CCC#N)=N/O  108
CC1=NOC(=N)CC1  112
CC(CCC#N)N=O  186
CC/C(C)=N\OC#N  193
C/C(CC=C=N)=N/O  223
CC1=CCC(=[NH2+])O[N-]1  245

---

O=CC1=PCCC1  0
O=C=C1CCCP1  14
O=C1C2CCCP12  61
OC1=C2CCCP12  167
C1#COPCCC1  214

---

COC(F)(CO)NC=S  0
CO[C@]1(F)CO[C@H](S)N1  25
COC(F)(CO)/N=C/S  32
COC1(F)COSCN1  57

---

C[C@@H]1C=NC=N[C@H]1O  0
CC1=CN=CC1NO  174
C[C@H]1C=N[C@H](N=O)C1  184
C[C@H]1CN=C[C@@H]1N=O  190
C/C=C/N=C\C=N\O  190
C[C@H]1C=N[C@H]2[C@@H]1N2O  213
CC1C=N[CH-][N+](O)=C1  247

---

NCB1C=CCC1  0
C=CCCB1CN1  72
C=C/C=C\BCN  106